Lowest calculated barriers found (gas phase, electronic energies; ±2 kJ/mol)

reaction, reaction energy, barrier (kJ/mol)
CC1=NCC(N)C=C1>>CC1=CCC(N)C=N1  7  184
CC1=NCC(N)C=C1>>CC1=CC=C(N)CN1  -11  195
CC1=NCC(N)C=C1>>C=N/C(C)=C\C=C/N  74  197
CC1=NCC(N)C=C1>>CC1=C[C@H]2N[C@H]2CN1  68  253
CC1=NCC(N)C=C1>>C=C1C=CC(N)CN1  13  281
CC1=NCC(N)C=C1>>C[C@]12C[C@H]1[C@@H](N)C=N2  49  298
CC1=NCC(N)C=C1>>CC1=NC[C@H]2N[C@H]2C1  49  299